Addition, calculated barrier and reaction energy (gas phase, electronic energies; relative to separate molecules; ±4 kJ/mol)

(barrier, reaction energy; kJ/mol)
- CSNC#CN.O=C=C(S)C=O → CSN=C=C(N)C(=O)/C(S)=C\O: 13, -199
- C/C(F)=C(/O)Cl.SC1=C(Cl)SC1 → C[C@](F)(C(=O)Cl)[C@]1(Cl)SC[C@H]1S: 88, -178
- NC(=S)C(N)N.N[C@H](O)[C@@H](O)F → NC(N)[C@@]([NH3+])([S-])O[C@@H](N)[C@@H](O)F: 153, +34
- CC1=NN1C.Cc1n[nH]oc1=O → C=C1N(C)N1C1(O)ONN=C1C: 147, +17
- C=NC#CC#N.Oc1nnc(O)[nH]1 → N#CC#CNCn1nc(O)nc1O: 131, -120
- O=C1CNCO1.S=C1NCS1 → OC1(SC2=NCS2)CNCO1: 62, +33